Easiest reactions found, calculated (gas phase, no zero-point energy; products apart; ±0.6 kcal/mol)

Reactant: C[C@@H]1CO[C@@](Cl)(Br)C1
Product: Br.CC1C=C(Cl)OC1
Barrier: 30.0 kcal/mol
Reaction energy: 20.0 kcal/mol

Reactant: C[C@@H]1CO[C@@](Cl)(Br)C1
Product: CC1C=C(Br)OC1.Cl
Barrier: 35.3 kcal/mol
Reaction energy: 19.2 kcal/mol

Reactant: C[C@@H]1CO[C@@](Cl)(Br)C1
Product: CC(CBr)CC(=O)Cl
Barrier: 54.9 kcal/mol
Reaction energy: -13.2 kcal/mol

Reactant: C[C@@H]1CO[C@@](Cl)(Br)C1
Product: CC(CCl)CC(=O)Br
Barrier: 60.1 kcal/mol
Reaction energy: -12.1 kcal/mol

Reactant: C[C@@H]1CO[C@@](Cl)(Br)C1
Product: C[C@@H]1CO[C@@H](Cl)[C@H]1Br
Barrier: 63.6 kcal/mol
Reaction energy: -1.2 kcal/mol

Reactant: C[C@@H]1CO[C@@](Cl)(Br)C1
Product: C=C(C)CC(O)(Cl)Br
Barrier: 78.1 kcal/mol
Reaction energy: 7.4 kcal/mol